Calculated start, saddle point and product (gas phase, no zero-point energy; machine-learned potential, ±3 kJ/mol)

NCC(F)(C=O)C(=O)Cl → C=N.O=C(Cl)/C(F)=C/O

14
reactant, positions in Å
N -0.099 1.127 -1.712
C 0.424 0.911 -0.389
C 0.113 -0.491 0.196
F 0.549 -1.433 -0.684
C -1.395 -0.630 0.396
O -2.090 -1.227 -0.377
C 0.798 -0.603 1.546
O 0.456 0.048 2.482
Cl 2.151 -1.712 1.614
H 0.224 0.409 -2.347
H -1.109 1.113 -1.729
H 0.039 1.663 0.300
H 1.509 1.010 -0.412
H -1.790 -0.097 1.275

14
transition state, 138 kJ/mol above the reactant
N -0.055 0.728 -1.804
C 0.476 1.328 -0.801
C -0.089 -0.874 0.569
F 0.399 -1.518 -0.519
C -1.368 -0.330 0.494
O -2.040 -0.208 -0.566
C 0.678 -0.876 1.781
O 0.364 -0.409 2.836
Cl 2.297 -1.637 1.584
H 0.540 0.178 -2.406
H -1.060 0.390 -1.634
H -0.169 1.849 -0.111
H 1.549 1.396 -0.702
H -1.746 0.072 1.439

14
product, 59 kJ/mol relative to the reactant
N 0.347 1.064 -1.770
C 0.400 2.129 -2.461
C -0.034 -1.095 1.188
F 0.869 -1.030 0.192
C -1.100 -0.275 1.190
O -1.391 0.642 0.285
C 0.181 -2.060 2.255
O -0.540 -2.245 3.187
Cl 1.681 -2.993 2.065
H 1.063 0.392 -2.034
H -0.707 0.705 -0.434
H -0.316 2.918 -2.259
H 1.129 2.297 -3.250
H -1.805 -0.359 2.004

Changing bonds at start, saddle and product (Å; atoms numbered as listed): N1-H11 1.01, 1.07, 1.74; C2-C3 1.55, 2.65, 4.89; O6-H11 2.88, 1.57, 0.99


C=C1CC(S)CC=C1CC → C=C(C)/C(=C\CC=S)CC

24
reactant, positions in Å
C 1.270 0.001 -1.761
C 0.750 0.241 -0.549
C 1.398 1.224 0.388
C 0.360 2.118 1.058
S -0.456 3.229 -0.131
C -0.629 1.254 1.836
C -1.085 0.064 1.047
C -0.473 -0.411 -0.053
C -1.028 -1.607 -0.780
C -0.174 -2.862 -0.598
H 2.150 0.532 -2.095
H 0.838 -0.717 -2.441
H 2.136 1.822 -0.145
H 1.917 0.668 1.176
H 0.855 2.812 1.738
H -0.947 2.267 -0.923
H -0.148 0.911 2.758
H -1.489 1.852 2.136
H -1.984 -0.434 1.392
H -2.035 -1.798 -0.410
H -1.125 -1.381 -1.843
H -0.601 -3.703 -1.143
H 0.841 -2.705 -0.957
H -0.119 -3.132 0.455

24
transition state, 170 kJ/mol above the reactant
C 0.659 0.740 -1.817
C 0.684 0.246 -0.450
C 1.438 0.952 0.476
C 0.079 2.224 0.984
S -0.505 3.198 -0.274
C -0.885 1.304 1.732
C -1.154 -0.018 1.077
C -0.446 -0.535 0.056
C -0.829 -1.817 -0.628
C 0.259 -2.883 -0.514
H 1.632 1.005 -2.217
H 0.085 0.139 -2.516
H 2.238 1.584 0.115
H 1.585 0.524 1.459
H 0.799 2.723 1.628
H 0.098 1.731 -1.668
H -0.486 1.126 2.738
H -1.832 1.829 1.862
H -2.016 -0.567 1.437
H -1.760 -2.183 -0.195
H -1.030 -1.620 -1.684
H -0.036 -3.799 -1.024
H 1.192 -2.535 -0.956
H 0.454 -3.122 0.531

24
product, 110 kJ/mol relative to the reactant
C 0.775 0.709 -1.862
C 0.766 0.272 -0.428
C 1.828 0.424 0.371
C -0.310 2.519 1.090
S -0.927 3.480 -0.056
C -1.083 1.435 1.788
C -1.229 0.125 1.050
C -0.469 -0.381 0.071
C -0.844 -1.686 -0.587
C 0.241 -2.750 -0.454
H 1.730 1.158 -2.129
H 0.589 -0.133 -2.531
H 2.737 0.888 0.011
H 1.807 0.078 1.395
H 0.715 2.671 1.411
H -0.016 1.442 -2.035
H -0.637 1.251 2.770
H -2.090 1.817 1.962
H -2.088 -0.458 1.363
H -1.776 -2.044 -0.149
H -1.046 -1.510 -1.647
H -0.072 -3.682 -0.923
H 1.169 -2.428 -0.923
H 0.453 -2.951 0.596

Bond lengths, start to saddle to product (Å; atoms in order): C3-C4 1.53, 1.93, 3.08; S5-H16 1.34, 2.11, 2.98; C1-H16 3.28, 1.15, 1.09


COC1CC=C1C → C=C/C(C)=C/OC (ring opening)

17
reactant, positions in Å
C -2.496 0.272 -0.005
O -1.182 0.654 -0.345
C -0.257 -0.357 -0.045
C 0.165 -0.526 1.453
C 1.558 -0.203 0.950
C 1.179 0.021 -0.317
C 1.844 0.452 -1.571
H -2.583 0.064 1.066
H -3.151 1.098 -0.262
H -2.801 -0.619 -0.562
H -0.568 -1.303 -0.507
H 0.007 -1.509 1.896
H -0.274 0.241 2.091
H 2.519 -0.181 1.444
H 2.906 0.625 -1.408
H 1.730 -0.302 -2.351
H 1.392 1.372 -1.941

17
transition state, 119 kJ/mol above the reactant
C -2.553 -0.089 -0.631
O -1.265 0.504 -0.578
C -0.313 -0.290 -0.027
C 0.501 -0.398 1.946
C 1.595 -0.334 1.034
C 1.064 0.057 -0.170
C 1.675 0.763 -1.335
H -2.905 -0.325 0.374
H -3.217 0.637 -1.088
H -2.534 -0.999 -1.234
H -0.589 -1.331 0.081
H 0.454 -1.133 2.745
H -0.053 0.509 2.135
H 2.617 -0.632 1.237
H 2.761 0.755 -1.248
H 1.396 0.302 -2.281
H 1.352 1.804 -1.371

17
product, -31 kJ/mol relative to the reactant
C -2.465 -0.386 -1.433
O -1.273 0.336 -1.181
C -0.546 -0.162 -0.145
C 0.933 -0.418 2.461
C 1.444 -0.349 1.228
C 0.740 0.154 0.043
C 1.507 1.008 -0.922
H -3.116 -0.380 -0.557
H -2.965 0.112 -2.257
H -2.244 -1.418 -1.712
H -1.074 -0.827 0.532
H 1.502 -0.837 3.279
H -0.059 -0.046 2.678
H 2.467 -0.673 1.067
H 2.460 0.537 -1.169
H 0.944 1.168 -1.838
H 1.733 1.980 -0.483

Changing bonds at start, saddle and product (Å; atoms numbered as listed): C3-C4 1.57, 2.14, 3.01